Computed reactions, easiest found (gas phase, electronic energies; relative to separate molecules; machine-learned potential, ±0.5 kcal/mol)

C=N.CNC

| product | barrier (kcal/mol) | reaction energy (kcal/mol) |
|---|---|---|
| CN(C)CN | 33 | -21 |
| CNN(C)C | 68 | 1 |